[R]Cc1ccccc1 ([1,5] hydrogen shift): computed barriers against R (gas phase, electronic energies; closed-shell steps only; lowest routes found)

R = dimethylamino: CN(C)Cc1ccccc1 → CN(C)C=C1C=CCC=C1

| R | barrier (kJ/mol) | reaction energy (kJ/mol) |
|---|---|---|
| hydroxy | 387 ± 1 | 97 ± 1 |
| fluoro | 402 ± 2 | 109 ± 2 |
| dimethylamino | 404 ± 3 | 110 ± 3 |
| mercapto | 405 ± 3 | 106 ± 2 |
| methyl | 405 ± 1 | 113 ± 1 |
| ethyl | 406 ± 2 | 115 ± 2 |
| formyl | 407 ± 2 | 98 ± 2 |
| H | 413 ± 1 | 118 ± 1 |